Computed reactions, easiest found (gas phase, no zero-point energy; products apart; closed-shell steps only; machine-learned potential)

# C=C(Cl)C(F)C(=O)OC
1. C=C(Cl)/C(F)=C(\O)OC; reaction energy 23.9 ± 0.6 kcal/mol; activation energy 72.5 ± 0.6 kcal/mol  ([1,3] hydrogen shift)
2. COC(=O)[C@]1(F)C[C@@H]1Cl; reaction energy 7.4 ± 0.6 kcal/mol; activation energy 76.1 ± 0.7 kcal/mol
3. CO[C@]12OC[C@@]1(Cl)[C@@H]2F; reaction energy 55.0 ± 0.6 kcal/mol; activation energy 77.0 ± 0.6 kcal/mol
4. C#CC(F)C(=O)OC.Cl; reaction energy 33.3 ± 0.6 kcal/mol; activation energy 77.1 ± 0.6 kcal/mol  (loss of hydrogen chloride)
5. COC/C(Cl)=C\F.[C-]#[O+]; reaction energy 24.1 ± 0.6 kcal/mol; activation energy 78.2 ± 0.6 kcal/mol  (loss of carbon monoxide)
6. C=C=C(F)C(=O)OC.Cl; reaction energy 29.9 ± 0.6 kcal/mol; activation energy 78.5 ± 0.6 kcal/mol  (loss of hydrogen chloride)
7. C=C(Cl)C(F)=C=O.CO; reaction energy 47.9 ± 0.6 kcal/mol; activation energy 79.8 ± 0.6 kcal/mol  (loss of methanol)
8. COC1OCC(Cl)=C1F; reaction energy 18.8 ± 0.6 kcal/mol; activation energy 83.5 ± 2.1 kcal/mol
9. C#CCl.CO/C(O)=C\F; reaction energy 75.4 ± 0.6 kcal/mol; activation energy 90.4 ± 0.6 kcal/mol
10. C=CC(F)(Cl)C(=O)OC; reaction energy 0.4 ± 0.6 kcal/mol; activation energy 97.1 ± 0.6 kcal/mol
11. C=C(Cl)C(F)[C]O.C=O; reaction energy 82.4 ± 0.6 kcal/mol; activation energy 105.2 ± 0.6 kcal/mol  (loss of formaldehyde)